Isomers by computed energy, kcal/mol (gas phase, electronic energies; best shapes found; from a machine-learned potential)

isomer,energy
C[C@]12CC[C@H](N=N1)[C@H]2N,0.0
CC1(C=N)CCCN=N1,14.5 ± 0.7
C[C@]12CCC=NN1[C@H]2N,20.6 ± 0.7
C=CC/N=N\C(C)=C/N,38.4 ± 0.7

isomer,energy
C/C=C1/CN(C)CO1,0.0
C=CC(=O)CN(C)C,3.3 ± 0.6
C=C/C(O)=C\N(C)C,11.8 ± 0.6
C/C=C(/[O-])C=[N+](C)C,24.9 ± 0.6
C=C=C(O)CN(C)C,26.0 ± 0.6

isomer,energy
NC1(CCO)C(=C=O)/C1=C/O,0.0
NC(C#CO)(C=C=O)CCO,5.4 ± 0.8
NC(C#CO)(C#CO)CCO,33.9 ± 0.8
[NH3+]C(C#C[O-])(C#CO)CCO,36.4 ± 0.8
OC#C[C@]12CCO[C@@H](O)[C-]1[NH2+]2,52.7 ± 0.8

isomer,energy
C=CCC(Br)(C=C)CO,0.0
C=CCC/C=C(/Br)CO,2.1 ± 0.6
C=CCCCC1(Br)CO1,10.5 ± 0.6

isomer,energy
C=CC1(C)OCC=C1C,0.0
C[C@H]1[C@@]2(C)C=CO[C@@]12C,2.9 ± 0.4
C=CC(=C)/C(C)=C\CO,10.7 ± 0.4
C[C@]12[C@@H]3CO[C@@]1(C)[C@H]2C3,13.3 ± 0.4

isomer,energy
C=CC(=O)CCC(=O)O,0.0
O=C1CCOC(=O)CC1,0.1 ± 0.4
C=CC1(O)CCC(=O)O1,0.7 ± 0.4
C=CC(=O)OC(=O)CC,4.7 ± 0.4
C=C/C(O)=C/CC(=O)O,6.9 ± 0.4
O=C1CC=C(O)OCC1,19.2 ± 0.4
C=C[C@]1(O)C[C@@H]1C(=O)O,21.0 ± 0.4
C=CC1(O)CC=C(O)O1,26.6 ± 0.4
C=C=C(O)CCC(=O)O,26.9 ± 0.4